Loss of chloride, calculated barrier (electronic energies, gas phase; closed-shell steps only; machine-learned potential)

barrier in kJ/mol
[SiH3]C(Cl)C[S-] → [Cl-].[SiH3]C1CS1: 18 ± 1
OC(Cl)C[S-] → O=CCS.[Cl-]: 24 ± 2
C=CCC(Cl)C[S-] → C=C/C=C\CS.[Cl-]: 112 ± 2
[S-]CC(Cl)C1CCC1 → SCC=C1CCC1.[Cl-]: 138 ± 2
[S-]CC(Cl)c1ccccc1 → S/C=C/c1ccccc1.[Cl-]: 165 ± 3
[S-]CC(Cl)c1ccncc1 → C1=CN2C=CC1=CCS2.[Cl-]: 335 ± 3